Computed activation energies (gas phase, electronic energies; relative to separate molecules; closed-shell steps only; from a machine-learned potential)

C[C@@:1]([C@H](S)CO)([NH2:2])[O:3][SiH3]>>C[C:1](C(S)CO)=[NH:2].[SiH3][OH:3]
broken C1–O3, N2–H4; formed O3–H4
Ea = 48 ± 1 kcal/mol

C[C@@:1](N)(O[SiH3])[C@@H:2](CO)[SH:3]>>C[CH:1](N)O[SiH3].OC[CH:2]=[S:3]
broken C1–C2, S3–H4; formed C1–H4
Ea = 74 ± 1 kcal/mol


C#CC(=[O:1])[O:2][C:3](C)(S)[OH:4]>>C#CC([OH:1])=[O:2].C[C:3](S)=[O:4]
broken O2–C3, O4–H5; formed O1–H5
Ea = 15 ± 1 kcal/mol

C#CC(=[O:1])[O:2][C:3](C)(O)[SH:4]>>C#CC([OH:1])=[O:2].C[C:3](O)=[S:4]
broken O2–C3, S4–H5; formed O1–H5
Ea = 21 ± 1 kcal/mol


C/[CH:3]=[CH:4]/C=C=O.OC1CC([CH3:1])=[N:2]1>>C[CH2:3][C@H:4](C=C=O)[N:2]1C(=[CH2:1])C[C@H]1O
broken C1–H5; formed N2–C4, H5–C3
Ea = 41 ± 1 kcal/mol

C/[CH:2]=C/C=[C:3]=O.OC1CC([CH3:1])=N1>>C[C@@H:2](/C=C\[CH:3]=O)[CH2:1]C1=N[C@H](O)C1
broken C1–H4; formed C1–C2, H4–C3
Ea = 55 ± 2 kcal/mol

C/[CH:2]=C/C=[C:3]=O.CC1=NC([OH:1])C1>>CC1=N[C@H]([O:1][C@@H:2](C)/C=C\[CH:3]=O)C1
broken O1–H4; formed O1–C2, H4–C3
Ea = 58 ± 2 kcal/mol


CC(C)(C)OC([CH2:1]C1CCC1)=[NH2+:2]>>CC(C)(C)O/C(=[CH:1]\C1CCC1)[NH3+:2]
broken C1–H3; formed N2–H3
Ea = 81 ± 1 kcal/mol


C[N:1]([O:2]C(Cl)=[O:3])[C:4]1=C[CH2:5]1>>C/[N:1]=[C:4](/C=[CH2:5])[O:3]C(Cl)=[O:2]
broken N1–O2, C4–C5; formed O3–C4
Ea = 21 ± 1 kcal/mol

C[N:1](C1=[CH:4]C1)[O:2]C(Cl)=[O:3]>>C/[N:1]=C1/C[CH:4]1[O:3]C(Cl)=[O:2]
broken N1–O2; formed O3–C4
Ea = 25 ± 1 kcal/mol


N#C/[CH:4]=N/[CH2:3][CH2:2][CH3:1]>>N#C[CH2:4]N=[CH2:3].[CH2:1]=[CH2:2]
broken C1–H5, C2–C3; formed C4–H5
Ea = 58 ± 1 kcal/mol

CC[CH2:1]/N=C/C#[N:2]>>CC/[CH:1]=N/C=C=[NH:2]
broken C1–H3; formed N2–H3
Ea = 99 ± 1 kcal/mol

C[CH2:1]C/[N:2]=C/C#[N:3]>>C[CH:1]1C[N:2]1C=C=[NH:3]
broken C1–H4; formed C1–N2, N3–H4
Ea = 104 ± 1 kcal/mol

CCC/N=[CH:1]/C#[N:2]>>CCCN=[C:1]=C=[NH:2]
broken C1–H3; formed N2–H3
Ea = 110 ± 1 kcal/mol